Computed reactions, easiest found (electronic energies, gas phase; relative to separate molecules; closed-shell steps only; from a machine-learned potential)

Reactions of C=CCOC(=O)OC.CP(C)C
1. C=CCOC(O)(CP(C)C)OC; ΔE = 6.8 ± 0.8 kcal/mol, barrier 78.9 ± 0.8 kcal/mol
2. COC(=O)OCCCCP(C)C; ΔE = -23.7 ± 0.8 kcal/mol, barrier 87.9 ± 0.8 kcal/mol
3. COC(=O)OCC(C)CP(C)C; ΔE = -25.2 ± 0.8 kcal/mol, barrier 90.0 ± 0.9 kcal/mol

* * *

Reactions of BrC1C[SiH2]S1.C=C(F)NCO
1. OC/[NH+]=C(/F)C[SiH2]CC([S-])Br; ΔE = 10.2 ± 0.8 kcal/mol, barrier 16.2 ± 0.8 kcal/mol

* * *

Reactions of COC(=O)OCc1ccc(OC)cc1.O=[O+][O-]
1. COc1ccc(COC(=O)OCOOO)cc1; ΔE = -50.9 ± 0.7 kcal/mol, barrier 26.3 ± 2.1 kcal/mol
2. COC(=O)OCc1ccc(OC)cc1OOO; ΔE = -47.4 ± 0.7 kcal/mol, barrier 33.1 ± 2.1 kcal/mol
3. COC(=O)OCc1ccc(OC)c(OOO)c1; ΔE = -43.3 ± 0.7 kcal/mol, barrier 35.5 ± 2.1 kcal/mol